Calculated reaction path (electronic energies, gas phase; machine-learned potential, ±1.3 kcal/mol)

C=C(O)CCC#N → N=C1CCC(=O)C1

Start (Å)
C 1.2 -1.3 1.3
C 0.2 -0.9 0.5
O -1.1 -1.2 0.9
C 0.4 -0.1 -0.7
C -0.1 1.3 -0.6
C -1.6 1.4 -0.5
N -2.8 1.3 -0.5
H 2.2 -1.1 1.0
H 1.1 -1.9 2.2
H -1.7 -0.8 0.4
H -0.1 -0.6 -1.6
H 1.5 -0.0 -0.9
H 0.3 1.8 0.3
H 0.2 1.9 -1.5

Saddle point (Å), 64.2 kcal/mol above the start
C 0.5 -0.4 1.5
C 0.1 -1.1 0.3
O -1.0 -1.8 0.3
C 0.6 -0.4 -1.0
C 0.3 1.1 -0.7
C -0.9 0.9 0.2
N -2.0 0.5 0.2
H 1.4 0.2 1.5
H -0.0 -0.7 2.4
H -2.0 -0.6 0.4
H 0.1 -0.8 -1.8
H 1.7 -0.5 -1.1
H 1.1 1.7 -0.2
H -0.0 1.7 -1.6

Product (Å), -9.7 kcal/mol from the start
C -0.3 -0.5 1.1
C 0.4 -1.4 0.1
O 0.8 -2.5 0.2
C 0.6 -0.5 -1.2
C 0.3 0.9 -0.7
C -0.6 0.8 0.5
N -1.5 1.6 0.7
H 0.4 -0.4 2.0
H -1.1 -1.1 1.5
H -2.0 1.3 1.5
H -0.2 -0.8 -1.9
H 1.6 -0.7 -1.6
H 1.3 1.4 -0.4
H -0.1 1.6 -1.5

Bond lengths, start to saddle to product (Å; atoms in order): O3–H10 0.96, 1.55, 4.94; C1–C6 4.31, 2.30, 1.51; N7–H10 2.47, 1.13, 1.02


CC/C(C)=C(/F)P → CC[C@]1(C)P[C@H]1F

Start (Å)
C 1.8 -0.8 -0.3
C 0.8 -0.3 0.7
C -0.3 0.6 0.2
C 0.0 1.9 -0.3
C -1.5 0.0 0.1
F -2.5 0.8 -0.4
P -2.1 -1.6 0.7
H 1.3 -1.4 -1.1
H 2.6 -1.4 0.1
H 2.3 0.1 -0.9
H 1.4 0.3 1.5
H 0.4 -1.1 1.3
H -0.8 2.5 -0.6
H 0.5 2.5 0.5
H 0.8 1.9 -1.1
H -1.2 -2.4 -0.2
H -3.2 -1.7 -0.2

Saddle point (Å), 50.3 kcal/mol above the start
C 1.9 -0.8 -0.5
C 0.9 -0.5 0.6
C -0.2 0.4 0.1
C 0.0 1.8 -0.2
C -1.6 -0.1 0.0
F -2.4 0.6 -0.7
P -2.3 -1.2 1.3
H 1.4 -1.3 -1.4
H 2.7 -1.4 -0.2
H 2.3 0.2 -1.0
H 1.4 0.0 1.4
H 0.5 -1.4 1.0
H -0.8 2.3 -0.6
H 0.3 2.3 0.8
H 0.9 1.9 -0.8
H -1.4 -1.2 -0.3
H -3.3 -1.7 0.4

Product (Å), -0.6 kcal/mol from the start
C 1.8 -0.6 -0.6
C 0.7 -0.7 0.5
C -0.5 0.2 0.3
C -0.2 1.7 0.3
C -1.5 -0.3 -0.6
F -2.1 0.6 -1.5
P -2.1 -0.2 1.1
H 1.3 -0.7 -1.6
H 2.6 -1.3 -0.5
H 2.2 0.4 -0.6
H 1.2 -0.5 1.5
H 0.4 -1.8 0.5
H -1.1 2.2 0.3
H 0.4 1.9 1.2
H 0.4 1.9 -0.6
H -1.4 -1.3 -1.1
H -1.8 -1.6 1.4

Changing bonds at start, saddle and product (Å; atoms numbered as listed): P7–H16 1.41, 1.91, 2.56; C3–P7 2.85, 2.89, 1.88; C5–H16 2.45, 1.16, 1.08


N#C[Si-](Br)/C(=C\S)N=[NH2+] → N=C=[Si](Br)/C(C=S)=N/N ([1,6] hydrogen shift)

Start (Å)
N -1.6 -2.9 -1.3
C -0.6 -2.3 -1.2
Si 1.0 -1.4 -1.0
Br 2.0 -2.6 0.6
C 0.5 0.2 -0.3
N 1.0 1.3 -0.8
N 0.5 2.5 -0.4
C -0.7 0.1 0.4
S -1.0 -0.6 1.9
H 1.1 3.3 -0.6
H -0.1 2.5 0.5
H -1.7 0.5 -0.1
H 0.3 -0.8 2.2

Saddle point (Å), 18.2 kcal/mol above the start
N -1.1 -2.8 -0.1
C -0.2 -2.4 -0.8
Si 1.0 -1.1 -1.7
Br 2.8 -1.8 -0.3
C 0.2 0.2 -0.4
N 1.0 1.2 -0.6
N 1.0 2.2 0.3
C -1.0 0.4 0.3
S -2.2 -0.5 1.1
H 1.7 2.9 0.2
H 0.6 2.0 1.2
H -1.3 1.5 0.3
H -1.7 -2.1 0.6

Product (Å), +6.0 kcal/mol from the start
N -1.3 -3.2 -0.4
C -0.5 -2.3 -0.5
Si 1.0 -1.2 -1.1
Br 2.3 -2.0 0.7
C 0.3 0.4 -0.3
N 1.0 1.4 -0.9
N 0.8 2.6 -0.4
C -0.7 0.6 0.7
S -1.3 -0.4 1.8
H 1.5 3.3 -0.7
H 0.7 2.7 0.6
H -1.1 1.6 0.7
H -2.0 -3.8 -0.1

Changing bonds at start, saddle and product (Å; atoms numbered as listed): S9–H13 1.34, 1.80, 3.94; N1–H13 4.55, 1.14, 1.00